Lowest calculated barriers found (electronic energies, gas phase; reactants and products apart; closed-shell steps only)

product, barrier, reaction energy (kcal/mol)

CC12SC=C1S2
CC1=[S+]C=C1[S-]	5.1 ± 0.4	-6.4 ± 2.2
CC1=C(C=S)S1	15.2 ± 0.4	-23.1 ± 0.4

C#CON1NN1.CN(C)C(=N)F
C#CO.CN(C)C(=N)F.N1=NN1	9.5 ± 0.8	-25.8 ± 0.8

CC1=NC(=O)[C@](C)(F)[C@@H]1C
C/C=C(C)\N=C1\OC1(C)F	71.0 ± 0.8	48.5 ± 0.7
CC1=NC(=O)[C@H](C)[C@]1(C)F	84.5 ± 0.8	-2.1 ± 0.7
CC1=C(C)C(C)(F)C(O)=N1	95.1 ± 0.7	8.3 ± 0.7

CC1=C(S)N(O)N1C
C/N=C(C)/C(S)=N/O	12.3 ± 0.6	-43.3 ± 0.6

CO/N=C(C)/C=C/PO
CO/N=C(\C)C1CP1O	42.6 ± 0.6	-8.3 ± 0.6
CO/N=C(\C)C/C=P/O	47.6 ± 0.6	-2.5 ± 0.6
CON/C(C)=C\C=P\O	53.7 ± 0.6	6.5 ± 0.6

CN1N[C@H]2C[C@]21CN
CN1N[C]CC1CN	53.3 ± 0.6	-6.8 ± 0.6
CN1N=CC1(C)CN	75.1 ± 0.6	-20.9 ± 0.6

C=C1CC(F)C1.CCC1=CC1=N
CC[C@]1(CC2=C[C@H](F)C2)CC1=N	30.4 ± 0.8	-31.6 ± 0.8
CCC1=C[C@]1(N)CC1=C[C@H](F)C1	37.5 ± 0.8	-17.6 ± 0.8
CCC1=CC/1=N/[C@@]1(C)C[C@@H](F)C1	46.8 ± 0.8	-24.8 ± 0.8
CCC1=C(N)C1C=C1CC(F)C1	47.8 ± 0.8	-23.8 ± 0.8

CC/C(N)=N/C(NO)OC
CCC(=N)/N=C\NO.CO	28.3 ± 0.7	15.3 ± 0.7
CC/C(N)=N/C(=N)OC.O	62.4 ± 0.8	-40.4 ± 0.7
CCC(N)/N=C/OC.N=O	71.0 ± 0.7	36.5 ± 2.1